[3,3] sigmatropic shift, calculated reaction energy (gas phase, electronic energies; closed-shell steps only; machine-learned potential, ±0.03 eV)

reaction energy in eV
C#CN(C)N(C)C=C>>CN=C=CC/C=N/C  -1.87
O=S(=O)(O)OCc1ccco1>>C=C1OC=CC1OS(=O)(=O)O  0.73
C#CCOS(=O)(=O)O>>C=C=COS(=O)(=O)O  0.05
C=C(F)OC(=C=O)/C=N\O>>O=C(F)COC#C/C=N\O  0.22
C=COC(F)C(=C=N)C=O>>N=C(CC=O)/C(C=O)=C\F  -0.75
CC(=O)NOC(C)=O>>CC(=N)OOC(C)=O  1.52